Isomers, calculated energies in kJ/mol (electronic energies, gas phase; best shapes found; ±3 kJ/mol)

CCOC1OB1C < CBC(=O)OCC < C=[BH-]O/C=[O+]\CC
0, 6, 125

---

CC(=O)C(N)CO < C=C(O)C(N)CO < C/C(O)=C(\N)CO < C[C@]1(O)N[C@@H]1CO
0, 45, 52, 99

---

CCC(F)(C=O)C(=S)C=S < CCC(F)(C=O)C(S)=C=S < CC[C@]1(F)C(=C=S)S[C@@H]1O < CC/C(F)=C\OSC=C=S < CCC1(F)[C-]2C3SC1O[S+]23
0, 4, 19, 111, 137

---

CC1[OH+][BH-]2C3C(=C(O)NP1)C23 < CC([OH+][BH-]1C2C(=C=O)C12)PN < C[C@H]1[OH+]B[C@H]2C/C2=C(/[O-])NP1
0, 3, 50

---

C#CC(N)(C=C)CCCl < C=CC1(CCCl)NC1=C < C#CC([NH3+])([C-]=C)CCCl
0, 13, 284

---

C=C(N)[C@]12OC=N[C@@]1(C)S2 < CC1=NC2CC(N)=C(O2)S1 < CC1=NC(C)OC(=C=N)S1 < CC1=N[C@H]2C[C@]2(N)C(=O)S1 < CC1=[NH+]C2CC([NH-])=C(O2)S1 < C=C/N=C(/C)SC([O-])=C=[NH2+]
0, 73, 88, 97, 153, 173

---

C[C@H]1C[C@@H](N)O[C@@H]1C < CC(C)C(C)OC=N < C/C=C(\C)CC(N)O < C[C@@H](O)[C@@H](C)CC=N < C[C@@H](O)[C@@H](C)/C=C/N < C=C[C@@H](C)C[C@@H](N)O
0, 28, 42, 50, 52, 64

---

C[C@]12CN[C@H](C=N1)OC2 < CC1(CO)CN=CC=N1 < C=NC1(C)CN=COC1 < CC1(C=N)COC=CN1 < C=NC1CN=C(C)CO1 < [C-]#[N+]C1(C)CNCOC1 < C=N[C@@H]1C=N[C@@H](C)CO1 < CC1=N[C@@H]2[C@H](OC1)N2C < CC1(CO)CNC=C=N1
0, 9, 24, 35, 41, 47, 58, 101, 184

---

C#CB(C)CCC < CCB1C=C1CC < C#CB(CC)CC
0, 2, 10

---

CC1=C(S)CCN1C < CCC(=S)/C(C)=N/C < C/N=C(\C)C1(S)CC1 < C/[NH+]=C(\C)C1([S-])CC1
0, 29, 76, 114